Lowest calculated barriers found (electronic energies, gas phase; products apart; closed-shell steps only)

C=CCC(=S)OC
* C=CCC(=O)SC, barrier 210 ± 2 kJ/mol; ΔE = -58 ± 2 kJ/mol
* CO[C@]12C[C@H]1CS2, barrier 241 ± 9 kJ/mol; ΔE = 100 ± 2 kJ/mol
* COC1C=CCS1, barrier 254 ± 2 kJ/mol; ΔE = -11 ± 2 kJ/mol
* C#C.C=C(S)OC, barrier 321 ± 2 kJ/mol; ΔE = 228 ± 2 kJ/mol
* C=CCC=S.C=O, barrier 341 ± 2 kJ/mol; ΔE = 120 ± 2 kJ/mol
* C=CC[C]S.C=O, barrier 378 ± 2 kJ/mol; ΔE = 313 ± 2 kJ/mol

CC(=O)CCOC(C)=S
* C=C(S)OCCC(C)=O, barrier 268 ± 3 kJ/mol; ΔE = 79 ± 3 kJ/mol
* C=C(O)CCOC(C)=S, barrier 319 ± 3 kJ/mol; ΔE = 57 ± 3 kJ/mol
* C=C=S.CC(=O)CCO, barrier 335 ± 3 kJ/mol; ΔE = 139 ± 3 kJ/mol
* CC(=O)CC=O.C[C]S, barrier 368 ± 3 kJ/mol; ΔE = 298 ± 3 kJ/mol

S=C(CBr)OCCl
* O=C(CBr)SCCl, barrier 215 ± 2 kJ/mol; ΔE = -44 ± 2 kJ/mol
* ClCOC1(Br)CS1, barrier 241 ± 2 kJ/mol; ΔE = 60 ± 2 kJ/mol
* C=O.ClS[C]CBr, barrier 248 ± 2 kJ/mol; ΔE = 217 ± 2 kJ/mol
* C=O.S=C(Cl)CBr, barrier 249 ± 2 kJ/mol; ΔE = 97 ± 2 kJ/mol
* S/C(=C/Br)OCCl, barrier 253 ± 2 kJ/mol; ΔE = 58 ± 2 kJ/mol
* O=CCl.S=CCBr, barrier 320 ± 2 kJ/mol; ΔE = 58 ± 2 kJ/mol